Isomers by computed energy, kcal/mol (gas phase, no zero-point energy; best shapes found; machine-learned potential)

isomer,energy
COC(=O)CC1CO1,0.0
COC1(O)C[C]OC1,45.5 ± 0.3
CO[C]CC(=O)OC,45.8 ± 0.3
CO[C]/C=C(\O)OC,67.1 ± 0.3

isomer,energy
C=C/N=C(/CO)C(=O)F,0.0
O=C1C(CO)=NC1CF,17.2 ± 0.6
O=C=C(CO)/N=C/CF,20.8 ± 0.6

isomer,energy
CO[C@@]1(C)S[C@H]1P,0.0
C=C(OC)C(P)S,2.8 ± 0.5
CO[C@@]1(C)P[C@@H]1S,3.4 ± 0.5

isomer,energy
C[C@@]1(S)SCC[C@H]1O,0.0
CC(=S)SCCCO,10.3 ± 0.6
C/C(S)=C(/O)CCS,11.6 ± 0.6
CC(=S)C(O)CCS,12.3 ± 0.6

isomer,energy
CC1C=CC=CO1,0.0
C/C=C/C=C\C=O,2.0 ± 0.3
CC/C=C\C=C=O,5.2 ± 0.3
C[C@@H]1C=C[C@H]2O[C@@H]12,12.6 ± 0.3
C[C@@H]1[C@@H]2C=CO[C@H]12,14.8 ± 0.3
C[C@@H]1C=C[C@@H]1C=O,17.1 ± 0.3
C/C=C/C=C=CO,26.2 ± 0.3

isomer,energy
CC1C=C(O)CCC(=O)C1,0.0
CC[C@@]1(O)C[C@@H](C)C1=C=O,26.6 ± 0.4
C[C@@H]1C[C@]2(O)CCC(O)=C12,28.1 ± 0.4

isomer,energy
BC[C@@H](CC)[C@@H](C)CC(C)=N,0.0
BC[C@@H](CC)[C@@H](C)CC(=C)N,3.8 ± 0.8
BC[C@@H](CC)[C@@H](C)/C=C(/[CH2-])[NH3+],67.7 ± 0.8
BC[C@@H](CC)[C@@H](C)CC(=[CH-])[NH3+],74.8 ± 0.8

isomer,energy
CC#C/C=C\OC,0.0
CC#CCC1CO1,5.4 ± 0.3
Cc1cc[c-][o+]1C,43.6 ± 0.3
CC#CC[C]OC,51.5 ± 0.3

isomer,energy
C=CC(=C=S)C=C,0.0
C=CC#CSC=C,15.5 ± 0.5
C1=CCCC2SC=12,30.1 ± 0.5

isomer,energy
C/C=C\C1C=C(C)CC1,0.0
C=C1CCC/C1=C/CC,1.0 ± 0.4
C=C1CC[C@@H]2[C@@H](CC)[C@H]12,6.0 ± 0.4
CC[C@@]12[C@H]3[C@@H]1CC[C@]32C,21.8 ± 0.4
CC[C@H]1CC2=C[C@@H]1CC2,67.7 ± 2.0